Lowest calculated barriers found (gas phase, no zero-point energy; products apart; closed-shell steps only)

**C=CC(=O)OCCC#N**
- C=CC#N.C=CC(=O)O: Ea = 47.9 ± 0.6 kcal/mol, ΔE = +15.1 ± 0.6 kcal/mol
- CC=C=O.N#CCC=O: Ea = 65.6 ± 0.6 kcal/mol, ΔE = +31.6 ± 0.6 kcal/mol
- CC1N=C=CCOC1=O: Ea = 72.4 ± 0.6 kcal/mol, ΔE = +38.1 ± 0.6 kcal/mol
- C=C=C=O.N#CCCO: Ea = 84.4 ± 0.7 kcal/mol, ΔE = +55.9 ± 0.6 kcal/mol
- C=CC(=O)OCC=C=N: Ea = 93.4 ± 0.6 kcal/mol, ΔE = +25.2 ± 0.6 kcal/mol
- C=O.N#CCCC=C=O: Ea = 96.3 ± 0.7 kcal/mol, ΔE = +35.4 ± 0.6 kcal/mol  (loss of formaldehyde)


**O=C(/C=C/CCO)OCBr**
- C=CCC(=O)OCBr.C=O: Ea = 46.7 ± 0.7 kcal/mol, ΔE = +23.5 ± 0.7 kcal/mol  (loss of formaldehyde)
- O=C=CCCCO.O=CBr: Ea = 59.3 ± 0.7 kcal/mol, ΔE = +25.3 ± 0.7 kcal/mol
- O=C(OCBr)C1CCCO1: Ea = 79.3 ± 0.7 kcal/mol, ΔE = -7.4 ± 0.7 kcal/mol
- OCCC=C=C(O)OCBr: Ea = 79.4 ± 0.7 kcal/mol, ΔE = +43.8 ± 0.7 kcal/mol  ([1,3] hydrogen shift)
- C/C=C/C(=O)OCBr.C=O: Ea = 94.2 ± 0.7 kcal/mol, ΔE = +18.8 ± 0.7 kcal/mol  (loss of formaldehyde)


**CC(C)(C)COC(=O)/C=C\F**
- CC(C)(C)COC1=CC(F)O1: Ea = 60.3 ± 0.8 kcal/mol, ΔE = +33.0 ± 0.8 kcal/mol  (ring closure (ring of 4))
- CC(C)(C)C=O.O=C=CCF: Ea = 67.2 ± 0.8 kcal/mol, ΔE = +27.7 ± 0.8 kcal/mol
- CC(C)(C)COC(O)=C=CF: Ea = 70.5 ± 0.8 kcal/mol, ΔE = +40.0 ± 0.8 kcal/mol  ([1,3] hydrogen shift)
- CC(C)(CO)CC(=O)/C=C\F: Ea = 94.6 ± 0.8 kcal/mol, ΔE = +12.6 ± 0.8 kcal/mol


**COCCOC(=O)/C=C\CCO**
- C=COC.O=C(O)/C=C\CCO: Ea = 56.6 ± 0.5 kcal/mol, ΔE = +9.6 ± 0.5 kcal/mol
- COCCOC(=O)CC1CCO1: Ea = 68.7 ± 0.5 kcal/mol, ΔE = +8.3 ± 0.5 kcal/mol
- C=C/C=C(\OCO)OCCOC: Ea = 72.8 ± 0.5 kcal/mol, ΔE = +29.7 ± 0.5 kcal/mol  ([1,5] shift of a group)
- COCCO.O=C=C=CCCO: Ea = 82.4 ± 0.5 kcal/mol, ΔE = +51.9 ± 0.5 kcal/mol


**O=C(/C=C/C1CCC1)OCCF**
- C=CF.O=C(O)/C=C/C1CCC1: Ea = 58.8 ± 0.9 kcal/mol, ΔE = +14.6 ± 0.8 kcal/mol


**O=C(/C=C/B(O)O)OCCF**
- C=CF.O=C(O)/C=C/B(O)O: Ea = 57.6 ± 0.8 kcal/mol, ΔE = +14.7 ± 0.8 kcal/mol
- OB(O)C=C=C(O)OCCF: Ea = 74.7 ± 0.8 kcal/mol, ΔE = +38.9 ± 0.8 kcal/mol  ([1,3] hydrogen shift)
- O=C=C=CB(O)O.OCCF: Ea = 84.2 ± 0.8 kcal/mol, ΔE = +54.8 ± 0.8 kcal/mol


**COC(=O)/C=C/CCl**
- COC(=O)[C@H]1C[C@@H]1Cl: Ea = 64.0 ± 2.1 kcal/mol, ΔE = +6.1 ± 0.6 kcal/mol
- C=O.O=C=CCCCl: Ea = 71.2 ± 0.6 kcal/mol, ΔE = +35.4 ± 0.6 kcal/mol  (loss of formaldehyde)
- COC(O)=C=CCCl: Ea = 75.0 ± 0.6 kcal/mol, ΔE = +42.8 ± 0.6 kcal/mol  ([1,3] hydrogen shift)
- CO/C(O)=C/C=C/Cl: Ea = 77.1 ± 0.6 kcal/mol, ΔE = +21.3 ± 0.6 kcal/mol  ([1,5] hydrogen shift)
- C=C=CC(=O)OC.Cl: Ea = 77.4 ± 0.6 kcal/mol, ΔE = +29.3 ± 0.6 kcal/mol  (loss of hydrogen chloride)
- CO.O=C=C/C=C/Cl: Ea = 90.0 ± 0.6 kcal/mol, ΔE = +40.4 ± 0.6 kcal/mol  (loss of methanol)
- CO.O=C=C/C=C\Cl: Ea = 90.6 ± 0.6 kcal/mol, ΔE = +38.3 ± 0.6 kcal/mol  (loss of methanol)
- CO/C(O)=C\C=C/Cl: Ea = 93.1 ± 0.6 kcal/mol, ΔE = +22.6 ± 0.6 kcal/mol  ([1,5] hydrogen shift)
- C=O.O[C]/C=C/CCl: Ea = 104.3 ± 0.6 kcal/mol, ΔE = +87.1 ± 0.6 kcal/mol  (loss of formaldehyde)


**CSCOC(=O)/C=C/[SiH3]**
- CSCOC(=O)C1C[SiH2]1: Ea = 62.8 ± 0.6 kcal/mol, ΔE = +5.1 ± 0.6 kcal/mol
- CSC=O.O=C=CC[SiH3]: Ea = 63.0 ± 0.6 kcal/mol, ΔE = +22.0 ± 0.6 kcal/mol
- CSCO.O=C=CC=[SiH2]: Ea = 92.7 ± 0.7 kcal/mol, ΔE = +55.2 ± 0.6 kcal/mol
- OC1=CC([SiH3])CSCO1: Ea = 105.6 ± 0.6 kcal/mol, ΔE = +11.0 ± 0.6 kcal/mol